Lowest calculated barriers found (gas phase, no zero-point energy; reactants and products apart; closed-shell steps only)

Reactant: C=C=N/C=C/C.OCn1[nH]occo1
Product: C=C=NCC(C)OCn1[nH]occo1
Barrier: 57.9 ± 1.0 kcal/mol
Reaction energy: -8.4 ± 1.0 kcal/mol

Reactant: C#C[C@@H](NC)[C@H](O)CC
Product: C=C=CNC.CCC=O
Barrier: 52.5 ± 0.6 kcal/mol
Reaction energy: 14.4 ± 0.7 kcal/mol

Reactant: C#C[C@@H](NC)[C@H](O)CC
Product: C=C1O[C@H](CC)[C@@H]1NC
Barrier: 81.3 ± 0.7 kcal/mol
Reaction energy: -6.6 ± 0.6 kcal/mol

Reactant: C#C[C@@H](NC)[C@H](O)CC
Product: C=C1CC[C@@H](O)[C@@H]1NC
Barrier: 84.7 ± 2.1 kcal/mol
Reaction energy: -25.8 ± 0.6 kcal/mol

Reactant: C#C[C@@H](NC)[C@H](O)CC
Product: C=C1[C@H]([C@H](O)CC)N1C
Barrier: 87.7 ± 0.7 kcal/mol
Reaction energy: 3.9 ± 0.6 kcal/mol

Reactant: C#C[C@@H](NC)[C@H](O)CC
Product: C#CCNC.CCC=O
Barrier: 88.1 ± 0.6 kcal/mol
Reaction energy: 18.2 ± 0.6 kcal/mol

Reactant: O[C@@H]1[C@H]2CC[C@]1(CN=S)[C@@H]2Cl
Product: [O-][C@@H]1[C@H]2CC[C@]1(C[NH+]=S)[C@@H]2Cl
Barrier: 30.3 ± 2.1 kcal/mol
Reaction energy: 27.8 ± 2.2 kcal/mol

Reactant: O[C@@H]1[C@H]2CC[C@]1(CN=S)[C@@H]2Cl
Product: Cl[C@@H]1[C@@H]2CC[C@]13CNSO[C@H]23
Barrier: 42.5 ± 2.2 kcal/mol
Reaction energy: -20.8 ± 2.1 kcal/mol

Reactant: O[C@@H]1[C@H]2CC[C@]1(CN=S)[C@@H]2Cl
Product: O=C[C@H]1CC[C@H](CN=S)[C@@H]1Cl
Barrier: 79.9 ± 2.1 kcal/mol
Reaction energy: -14.3 ± 2.1 kcal/mol

Reactant: NOC(=O)C1=NC=NNC1
Product: NOC(=O)C1CN=NC=N1
Barrier: 50.7 ± 0.9 kcal/mol
Reaction energy: 12.1 ± 0.7 kcal/mol

Reactant: NOC(=O)C1=NC=NNC1
Product: C=C(/N=C\N=N)C(=O)ON
Barrier: 50.9 ± 0.7 kcal/mol
Reaction energy: 24.3 ± 0.7 kcal/mol

Reactant: NOC(=O)C1=NC=NNC1
Product: NOC(=O)C1=CNNC=N1
Barrier: 56.5 ± 0.7 kcal/mol
Reaction energy: 5.8 ± 0.7 kcal/mol

Reactant: NOC(=O)C1=NC=NNC1
Product: NOC(=O)C1C=[NH+][N-]C=N1
Barrier: 56.7 ± 0.7 kcal/mol
Reaction energy: 12.5 ± 0.7 kcal/mol

Reactant: NOC(=O)C1=NC=NNC1
Product: NO/C([O-])=C1/CN=[NH+]C=N1
Barrier: 59.5 ± 0.7 kcal/mol
Reaction energy: 11.7 ± 0.7 kcal/mol

Reactant: NOC(=O)C1=NC=NNC1
Product: N=O.O[C]C1=NC=NNC1
Barrier: 97.4 ± 0.7 kcal/mol
Reaction energy: 94.7 ± 0.7 kcal/mol

Reactant: BrSOC1=CC1.CC1(C=S)CO1
Product: C[C@@]1([C@H]([S-])[C@@H]2C/C2=[O+]\SBr)CO1
Barrier: 16.5 ± 0.9 kcal/mol
Reaction energy: 1.0 ± 0.8 kcal/mol

Reactant: CCC(C)(C=N)ON
Product: CC/C(C)=C/N.N=O
Barrier: 42.5 ± 0.6 kcal/mol
Reaction energy: 28.3 ± 0.6 kcal/mol

Reactant: CCC(C)(C=N)ON
Product: C=C(C=N)CC.NO
Barrier: 62.4 ± 0.6 kcal/mol
Reaction energy: 15.2 ± 0.6 kcal/mol

Reactant: CCC(C)(C=N)ON
Product: C#N.CCC(C)ON
Barrier: 95.8 ± 2.1 kcal/mol
Reaction energy: 9.6 ± 0.6 kcal/mol

Reactant: PC(=S)/C=C/SS
Product: P=C(S)/C=C/SS
Barrier: 35.4 ± 0.5 kcal/mol
Reaction energy: -0.2 ± 0.5 kcal/mol

Reactant: PC(=S)/C=C/SS
Product: P/C(S)=C/C1SS1
Barrier: 35.4 ± 0.5 kcal/mol
Reaction energy: 1.6 ± 0.5 kcal/mol

Reactant: PC(=S)/C=C/SS
Product: SS/C=C/C1PS1
Barrier: 45.7 ± 2.1 kcal/mol
Reaction energy: -14.1 ± 0.5 kcal/mol

Reactant: PC(=S)/C=C/SS
Product: SSC/C=C1\PS1
Barrier: 47.6 ± 0.5 kcal/mol
Reaction energy: -8.8 ± 0.5 kcal/mol

Reactant: PC(=S)/C=C/SS
Product: P/C(=C/C=S)SS
Barrier: 50.5 ± 0.5 kcal/mol
Reaction energy: 1.2 ± 0.5 kcal/mol

Reactant: PC(=S)/C=C/SS
Product: PC(=S)C1CS1=S
Barrier: 55.4 ± 2.1 kcal/mol
Reaction energy: 13.3 ± 0.5 kcal/mol

Reactant: PC(=S)/C=C/SS
Product: PC(=S)CC1SS1
Barrier: 58.8 ± 0.5 kcal/mol
Reaction energy: 0.4 ± 0.5 kcal/mol

Reactant: PC(=S)/C=C/SS
Product: PC(S)=C=CSS
Barrier: 60.9 ± 0.5 kcal/mol
Reaction energy: 17.5 ± 0.5 kcal/mol

Reactant: C/C=N/OC(C)CC
Product: C/C=C/C.CCN=O
Barrier: 62.3 ± 0.6 kcal/mol
Reaction energy: 33.7 ± 0.6 kcal/mol

Reactant: C/C=N/OC(C)CC
Product: C=CCC.CCN=O
Barrier: 63.4 ± 0.6 kcal/mol
Reaction energy: 36.2 ± 0.6 kcal/mol